Easiest reactions found, calculated (electronic energies, gas phase; reactants and products apart; closed-shell steps only)

reactant: NC1(CO)CO1.OCC1CC=N1
product: N[C@]1(CO)OCN2[C@@H](CO)C[C@@H]21
reaction energy: -41.3 ± 0.9 kcal/mol
barrier: 74.0 ± 0.8 kcal/mol

* * *

reactant: CC=C=C(C)NN(C)C
product: C/C=C/C(C)=N/N(C)C
reaction energy: -23.9 ± 0.6 kcal/mol
barrier: 45.2 ± 0.6 kcal/mol

reactant: CC=C=C(C)NN(C)C
product: CC#C[C-](C)N[NH+](C)C
reaction energy: +60.3 ± 0.6 kcal/mol
barrier: 60.8 ± 0.7 kcal/mol

* * *

reactant: C=C(P)C(C)=C=C(CC)CS
product: CCC(=C=C(C)C1CP1)CS
reaction energy: 0.0 ± 0.8 kcal/mol
barrier: 56.5 ± 2.1 kcal/mol

reactant: C=C(P)C(C)=C=C(CC)CS
product: CCC(=C=C(C)C(C)=P)CS
reaction energy: -1.1 ± 0.8 kcal/mol
barrier: 64.1 ± 0.8 kcal/mol

reactant: C=C(P)C(C)=C=C(CC)CS
product: C=C(P)/C(C)=C\C(=C\C)CS
reaction energy: -6.4 ± 0.8 kcal/mol
barrier: 72.8 ± 0.8 kcal/mol

* * *

reactant: C=C(Cl)C#CC1=C(C)CO1
product: C=C(Cl)C=C=C1OCC1=C
reaction energy: -1.1 ± 0.7 kcal/mol
barrier: 50.1 ± 0.7 kcal/mol

reactant: C=C(Cl)C#CC1=C(C)CO1
product: C=C=C=C(Cl)C1=C(C)CO1
reaction energy: +8.0 ± 0.7 kcal/mol
barrier: 66.3 ± 0.7 kcal/mol

reactant: C=C(Cl)C#CC1=C(C)CO1
product: CC12COC1=C=C=C(Cl)C2
reaction energy: +34.4 ± 0.8 kcal/mol
barrier: 72.9 ± 0.7 kcal/mol

reactant: C=C(Cl)C#CC1=C(C)CO1
product: CC1=C=C=C=C(Cl)COC1
reaction energy: +38.3 ± 0.7 kcal/mol
barrier: 78.0 ± 0.7 kcal/mol

* * *

reactant: N#CC1C=CC1
product: C=C/C=C/C#N
reaction energy: -12.9 ± 0.4 kcal/mol
barrier: 32.1 ± 0.5 kcal/mol

reactant: N#CC1C=CC1
product: C=C/C=C\C#N
reaction energy: -13.2 ± 0.4 kcal/mol
barrier: 36.1 ± 0.6 kcal/mol

* * *

reactant: CCC1C=CC1
product: C=C/C=C/CC
reaction energy: -12.0 ± 0.2 kcal/mol
barrier: 33.9 ± 0.3 kcal/mol

reactant: CCC1C=CC1
product: C=C/C=C\CC
reaction energy: -10.8 ± 0.2 kcal/mol
barrier: 38.8 ± 0.4 kcal/mol

reactant: CCC1C=CC1
product: C1=CCC1.C=C
reaction energy: +27.6 ± 0.3 kcal/mol
barrier: 61.0 ± 0.3 kcal/mol

reactant: CCC1C=CC1
product: C[C@H]1[C@@H]2CC[C@H]12
reaction energy: +3.9 ± 0.2 kcal/mol
barrier: 79.5 ± 0.2 kcal/mol

reactant: CCC1C=CC1
product: C1C[C@@H]2CC[C@H]12
reaction energy: +3.8 ± 0.2 kcal/mol
barrier: 104.8 ± 0.3 kcal/mol

* * *

reactant: Nc1ccc(C2=CCC2)cc1
product: C=CC(=C)c1ccc(N)cc1
reaction energy: -5.7 ± 0.8 kcal/mol
barrier: 35.2 ± 0.8 kcal/mol

reactant: Nc1ccc(C2=CCC2)cc1
product: N=C1C=CC(C2=CCC2)=CC1
reaction energy: +26.5 ± 0.8 kcal/mol
barrier: 81.8 ± 0.8 kcal/mol

* * *

reactant: SC1=CC(Br)C1
product: C=C(S)/C=C/Br
reaction energy: -5.1 ± 0.4 kcal/mol
barrier: 32.1 ± 0.4 kcal/mol

reactant: SC1=CC(Br)C1
product: SC1(Br)C=CC1
reaction energy: +5.3 ± 0.4 kcal/mol
barrier: 43.0 ± 0.4 kcal/mol

reactant: SC1=CC(Br)C1
product: Br.S=C1C=CC1
reaction energy: +17.0 ± 0.5 kcal/mol
barrier: 43.9 ± 0.5 kcal/mol

reactant: SC1=CC(Br)C1
product: S=C1CC(Br)C1
reaction energy: -4.3 ± 0.4 kcal/mol
barrier: 52.1 ± 0.4 kcal/mol

reactant: SC1=CC(Br)C1
product: Br.SC1=CC=C1
reaction energy: +57.3 ± 0.5 kcal/mol
barrier: 57.0 ± 0.4 kcal/mol

reactant: SC1=CC(Br)C1
product: CC(Br)C=C=S
reaction energy: -5.6 ± 0.4 kcal/mol
barrier: 68.5 ± 0.4 kcal/mol

reactant: SC1=CC(Br)C1
product: S=C1C=C(Br)C1.[H][H]
reaction energy: +31.4 ± 0.4 kcal/mol
barrier: 76.3 ± 0.5 kcal/mol

* * *

reactant: C=C(C)C1=CC(C(=O)O)C1
product: C=C(C)C(=C)/C=C/C(=O)O
reaction energy: -6.9 ± 0.4 kcal/mol
barrier: 33.7 ± 0.4 kcal/mol

reactant: C=C(C)C1=CC(C(=O)O)C1
product: C=C(C)C1C=CC1.O=C=O
reaction energy: +2.4 ± 0.4 kcal/mol
barrier: 53.8 ± 0.4 kcal/mol

reactant: C=C(C)C1=CC(C(=O)O)C1
product: CC1=C2C[C@H]3[C@@H]2[C@@]3(O)OC1
reaction energy: +60.7 ± 0.4 kcal/mol
barrier: 78.6 ± 0.4 kcal/mol

reactant: C=C(C)C1=CC(C(=O)O)C1
product: CC(C)=C1[C@H]2[C@H](C(=O)O)[C@@H]12
reaction energy: +26.1 ± 0.4 kcal/mol
barrier: 82.0 ± 0.4 kcal/mol

reactant: C=C(C)C1=CC(C(=O)O)C1
product: C=C(C)[C@H]1[C@H]2[C@H](C(=O)O)[C@@H]12
reaction energy: +20.7 ± 0.4 kcal/mol
barrier: 83.6 ± 0.4 kcal/mol

* * *

reactant: CC(=O)NC1=CC(CO)C1
product: C=C(/C=C\CO)NC(C)=O
reaction energy: -6.6 ± 0.7 kcal/mol
barrier: 37.4 ± 0.7 kcal/mol

reactant: CC(=O)NC1=CC(CO)C1
product: C/C(O)=N\C1=CC(CO)C1
reaction energy: +12.1 ± 0.7 kcal/mol
barrier: 44.5 ± 0.7 kcal/mol

reactant: CC(=O)NC1=CC(CO)C1
product: CC(=O)N=C1CC(CO)C1
reaction energy: +2.1 ± 0.7 kcal/mol
barrier: 78.0 ± 0.7 kcal/mol

reactant: CC(=O)NC1=CC(CO)C1
product: CC(=O)N=C=CC(C)CO
reaction energy: +8.7 ± 0.7 kcal/mol
barrier: 89.9 ± 0.7 kcal/mol

reactant: CC(=O)NC1=CC(CO)C1
product: C=O.CC(=O)NC1=CCC1
reaction energy: +20.5 ± 0.7 kcal/mol
barrier: 92.7 ± 0.7 kcal/mol

* * *

reactant: [SiH3]C1=CC(S)C1
product: C=C([SiH3])/C=C/S
reaction energy: -9.5 ± 0.4 kcal/mol
barrier: 30.2 ± 0.4 kcal/mol

reactant: [SiH3]C1=CC(S)C1
product: [SiH3][C@H]1C[C@@H]2S[C@H]12
reaction energy: -1.4 ± 0.4 kcal/mol
barrier: 57.0 ± 0.4 kcal/mol

reactant: [SiH3]C1=CC(S)C1
product: C/C([SiH3])=C\C=S
reaction energy: -11.4 ± 0.4 kcal/mol
barrier: 66.6 ± 0.4 kcal/mol

reactant: [SiH3]C1=CC(S)C1
product: S.[SiH2]=C1C=CC1
reaction energy: +40.4 ± 0.4 kcal/mol
barrier: 68.7 ± 0.4 kcal/mol

* * *

reactant: CP(C)C1=CCC1
product: C=CC(=C)P(C)C
reaction energy: -8.2 ± 0.5 kcal/mol
barrier: 34.9 ± 0.5 kcal/mol

reactant: CP(C)C1=CCC1
product: C.C/P=C1/C=CC1
reaction energy: +24.0 ± 0.5 kcal/mol
barrier: 88.6 ± 0.5 kcal/mol